Loss of acetic acid: 5 computed examples (gas phase, electronic energies; products apart; machine-learned potential, ±0.03 eV)

(barrier, reaction energy; eV)
- CC(=O)OCC=C=N → C=CC#N.CC(=O)O: 1.21, -0.45
- C[C@@H](O)O[C@@](O)(F)N=C=O → CC(=O)O.O=C/N=C(\O)F: 2.26, -0.02
- CC(O)(O)NC=O → CC(=O)O.N=CO: 0.87, 0.44
- CC(=O)O[C@@H](O)[C@H]1[C@@H](C)P1C → CC(=O)O.C[C@@H]1[C@H](C=O)P1C: 0.91, 0.48
- CC(=O)O[C@@H](O)[C@H]1[C@@H](C)P1C → CC(=O)O.CC1/C(=C/O)P1C: 2.32, 1.14